Isomers, calculated energies in kcal/mol (gas phase, electronic energies; best shapes found; from a machine-learned potential)

isomer,energy
C=C=C(C)CC(N)OC=O,0.0
C#C[C@@]1(C)C[C@@H](N)OCO1,17.0 ± 0.7
C#CC(C)(CC=N)OCO,27.1 ± 0.7

isomer,energy
S=C=NCBr,0.0
S=C/N=C/Br,17.4 ± 0.4
C=NC(=S)Br,17.5 ± 0.4
SC1=NC1Br,34.4 ± 0.3
BrSC1=NC1,38.3 ± 0.3

isomer,energy
CC1=C(C)C(C)SB1,0.0
C[C@@H]1BS[C@H]2C[C@@]12C,17.8 ± 0.6
C=C/C(C)=C(/C)BS,23.3 ± 0.6

isomer,energy
C=CC(Br)(CC)CN,0.0
C=CC(C)(CN)CBr,1.8 ± 0.6
CC[C@@]1(Br)CN[C@H]1C,5.4 ± 0.6

isomer,energy
C#CCN=C=S,0.0
C=C=CSC#N,1.3 ± 0.4
N#CSC1=CC1,20.2 ± 0.4
C1=C2CN=C2S1,54.8 ± 0.4

isomer,energy
C=PC/C=C(\C)C=C=O,0.0
CC(=C=C=O)C1CP1C,4.5 ± 0.6
CC1=CCP(C)OC#C1,15.7 ± 0.6
C=P(C)=CC(C)=C=C=O,26.2 ± 0.6